Isomers by computed energy, kcal/mol (electronic energies, gas phase; best shapes found; from a machine-learned potential, ±0.5 kcal/mol)

C/C=N\C(=O)[C@H]1S[C@@H]1C < [C-]#[N+][C@H](C)S[C@H](C)C=O < C[C@H]1N=C2O[C@@H]2[C@@H](C)S1
0, 19, 36

---

CSC(Cl)C(=N)N < CSC(Cl)=C(N)N < CSN/C(N)=C/Cl < CS/C(Cl)=C(/[NH-])[NH3+]
0, 2, 17, 41